Loss of ethylene, calculated barrier and reaction energy (electronic energies, gas phase; products apart; closed-shell steps only; from a machine-learned potential)

barrier, reaction energy in kJ/mol
- CCCC(C)(CC)CCl → C=C.CCC(C)(C)CCl: 394 ± 9, 103 ± 3
- CCPN → C=C.NP: 255 ± 1, 130 ± 1
- CCCN(CC)C(=O)Cl → C=C.CCC/N=C(\O)Cl: 320 ± 3, 184 ± 3
- CC1(C)SCCS1 → C=C.CC1(C)SS1: 347 ± 9, 143 ± 2
- CCO/C=C(\N)NN → C=C.NNC(N)C=O: 215 ± 2, 52 ± 2
- C=NC(CC)OC → C/N=C/OC.C=C: 243 ± 2, 71 ± 2